Computed reactions, easiest found (gas phase, electronic energies; products apart; from a machine-learned potential, ±0.4 kcal/mol)

N[SiH2]C1=CCN1
1. N[SiH2]C1=[NH+][CH-]C1; Ea = 49.3 kcal/mol, reaction energy 26.0 kcal/mol  ([1,2] hydrogen shift)
2. N/[SiH]=C1/[CH-]C[NH2+]1; Ea = 66.9 kcal/mol, reaction energy 46.5 kcal/mol  ([1,3] hydrogen shift)
3. N[SiH2]C1=CC=N1.[H][H]; Ea = 87.8 kcal/mol, reaction energy 61.0 kcal/mol  (loss of hydrogen)